Computed reactions, easiest found (gas phase, electronic energies; reactants and products apart; closed-shell steps only)

reaction, barrier, reaction energy (kcal/mol)
CC1=CC1(C)F >> CC1=C(C)C1F  39.9 ± 0.5  -1.4 ± 0.4
CC1=CC1(C)F >> C=C1C=C1C.F  42.4 ± 0.4  23.4 ± 0.4
C/C=C1\C=NC1.CCC1NC1=O >> CCC1=C(O[C@H](C)[C@H]2C=NC2)N1  62.8 ± 0.9  27.8 ± 0.8
C/C(Cl)=C\P.NC(O)CN=O >> C/C(Cl)=C\P[NH+]([O-])CC(N)O  13.0 ± 0.8  -17.3 ± 0.8
C/C(Cl)=C\P.NC(O)CN=O >> C[C@H](Cl)[C@H](P)O/N=C/[C@H](N)O  30.1 ± 0.8  -28.3 ± 0.8
C[C@H]1CC[C@](C)(N)[C@@H](O)C1 >> C.C[C@H]1CCC(=N)[C@@H](O)C1  88.4 ± 2.1  11.5 ± 0.7
C[C@H]1CC[C@](C)(N)[C@@H](O)C1 >> CC(=N)CCC(C)CCO  106.5 ± 0.7  19.4 ± 0.7
CC1CSC=N1.FC12[BH2-][S+]1C2 >> CC1CSC=[N+]1[BH-]1SCC1F  24.7 ± 0.8  -47.1 ± 0.8
C[C@H]1[C@@H](C)C(=O)[C@H]1C >> C/C=C\C.CC=C=O  45.0 ± 0.3  28.6 ± 0.3
C[C@H]1[C@@H](C)C(=O)[C@H]1C >> C[C@H]1[C@@H](C)[C@]1(C)C=O  74.8 ± 0.4  6.6 ± 0.3